Calculated relative energies of isomers, kcal/mol (gas phase, electronic energies; best shapes found; ±0.6 kcal/mol)

COCC(CN)C(N)=O < COCC(CN)C(=N)O < COC/C(CN)=C(\N)O < COC[C@@H]1CN[C@@]1(N)O
0.0, 15.0, 19.7, 28.9